[R]CC(=O)C=C(O)[SiH3] ([1,5] hydrogen shift): computed barriers for 5 substituents R (gas phase, electronic energies; lowest routes found; machine-learned potential, ±0.8 kcal/mol)

R = 2-oxopropyl: CC(=O)CCC(=O)/C=C(\O)[SiH3] → CC(=O)CC/C(O)=C/C(=O)[SiH3]

| R | barrier (kcal/mol) | reaction energy (kcal/mol) |
|---|---|---|
| H | 5.2 | 2.4 |
| isopropenyl | 5.2 | 3.5 |
| cyclobutyl | 5.6 | 2.4 |
| acetoxy | 5.8 | 3.6 |
| 2-oxopropyl | 6.8 | 4.2 |